Isomers, calculated energies in kcal/mol (gas phase, no zero-point energy; best shapes found; from a machine-learned potential, ±0.6 kcal/mol)

NC(=O)SCC(O)(C=O)C=S  0
N[C@]1(O)O[C@](C=O)(C=S)CS1  13
N=C(O)SCC(O)(C=O)C=S  15
O=C[NH2+]C(=O)SC/C(O)=C/[S-]  40

O=C([O-])CO[C@]12C=CC=C[C@H]1O2  0
O=C(COc1ccccc1)O[O-]  32
[O-]/C(=C/Oc1ccccc1)OO  40
[O-]C1(COc2ccccc2)OO1  40

O=COC(O)(CO)CS  0
O=CSCC(O)(O)CO  0
OC[C@]1(O)CS[C@H](O)O1  3
O=C(CO)CSC(O)O  7

CN=C=C(C=O)C(C)F  0
CC(F)/C(=C/O)C1=NC1  15
CC(F)/C(CO)=C1C=N/1  37